Substituent effects on [R]c1ccco1 with hydroxyborane (addition), computed (electronic energies, gas phase; relative to separate molecules; closed-shell steps only; lowest routes found; machine-learned potential, ±3 kJ/mol)

R = hydroxymethyl: BO.OCc1ccco1 → BOC1(CO)C=CCO1

barrier, kJ/mol
BO.Fc1ccco1 → BOC1(F)C=CCO1: 198
BO.OCc1ccco1 → BOC1(CO)C=CCO1: 200
BO.C[Si](C)(C)c1ccco1 → BOC1([Si](C)(C)C)C=CCO1: 208
BO.ClCc1ccco1 → BOC1(CCl)C=CCO1: 219
BO.c1ccoc1 → BOC1C=CCO1: 225
BO.CP(C)c1ccco1 → BOC1(P(C)C)C=CCO1: 236